Hydrogen shift: 6 computed examples (gas phase, no zero-point energy; closed-shell steps only; machine-learned potential, ±3 kJ/mol)

(reaction energy, barrier; kJ/mol)
FSN1B(S)CCC1Cl | FS[N+]1=C(Cl)CC[BH-]1S | +165 | 324
CC(C)C1(F)N=CNCN1 | CC(C)C1(F)N=C[N-]C[NH2+]1 | +117 | 234
CC(C)(C)B1OCC(F)O1 | CC(C)(C)B1O[C-](F)C[OH+]1 | +437 | 442
C#Cc1nc(=N)[nH]o1 | C#Cc1[nH+]c(=N)[n-]o1 | +61 | 328
C[C@@H]1CN(C)C[C@H]1Br | CC1C[NH+](C)C[C-]1Br | +236 | 291
CN1CNC=C1S | C[NH+]1CN=C[C-]1S | +99 | 236